Addition: 15 computed examples (gas phase, no zero-point energy; relative to separate molecules; closed-shell steps only; ±0.8 kcal/mol)

reaction energy in kcal/mol
C#N.OCCCCBr>>N=CC(CO)CCBr  -9
C=CC(=C)C.CCBr>>C=CC(C)(C)C(C)Br  -20
Cc1ccc(CCBr)cc1.Cl>>CC1=CCC(Cl)(CCBr)C=C1  15
C#N.CC(Br)c1ccc(N)cc1>>C/C(Br)=C1\C=CC(N)=CC1C=N  21
C1=CCC=C1.CC(O)Br>>O[C@@H](Br)C[C@H]1C=CCC1  -19
O=C(O)CCCBr.c1cc[nH]c1>>O=C(CCCBr)OC1C=CNC1  10
C=C/C=C/OC.CC(Br)CCl>>CO/C=C/CC[C@@H](Cl)[C@H](C)Br  -20
C#N.CC(Br)CCO>>C[C@@H](Br)[C@@H](C=N)CO  -5
NO.O=CCCBr>>NOC(O)CCBr  -17
C=[N+](C)[O-].CC(Br)C=O>>CC(Br)C(=O)CN(C)O  -26
O=C=C(O)C=O.OC1=C2ON2SO1>>O=C[C@@H](O)C(=O)[C@]12ON1SOC2=O  -88
C=CCCCBr.c1cc[nH]c1>>BrCCCCCC1C=CN=C1  -6
COCCBr.O=[O+][O-]>>COCC(Br)OOO  -45
C=CC(=C)C=N.NN(Cl)C(=O)O>>C=CC(C)(C=N)OC(=O)N(N)Cl  -11
BrCCc1cccs1.C=CO>>O=CCC1C=C(CCBr)SC1  -13